Calculated relative energies of isomers, kcal/mol (electronic energies, gas phase; best shapes found)

NN1CCC(Cl)C1  0.0
CCC(CCl)N=N  5.2 ± 0.5
NN1CCC1CCl  15.1 ± 0.5
[NH3+]N1CC[C-]1CCl  81.0 ± 0.5

N#CC(F)C=C=O  0.0
O=C1CC(F)=C=N1  55.6 ± 2.1
OC1=CC(F)=C=N1  59.9 ± 2.1
FC#C/N=C1\CO1  77.5 ± 2.1

CC1=CCC(O)CN1  0.0
CN/C(C)=C\CC=O  13.7 ± 0.6
C/C=C(/C)NCC=O  15.5 ± 0.6
C=C1[CH-]CC(O)C[NH2+]1  60.1 ± 0.6
CC1=CC[C-](O)C[NH2+]1  81.2 ± 0.6

C=C(C)/C(CC)=N\O  0.0
C=C(C)/C(CC)=[NH+]\[O-]  7.9 ± 0.6
C=C(C)C1(NO)CC1  21.4 ± 0.6

CCC(C=O)NC  0.0
C=C(CCO)NC  2.5 ± 0.5
CNC1CCOC1  3.1 ± 0.5
C=CC(CO)NC  10.6 ± 0.5
CCOC/C=N/C  12.1 ± 0.5
C/N=C/CCOC  13.1 ± 0.5

C=C1CC(C)=NN1C  0.0
C=NC(=C)CC(C)=N  2.2 ± 0.6
C=NC1(C)CC(C)=N1  5.2 ± 0.6
C=C=NCNC(=C)C  15.6 ± 0.6
C=[N+]=C(C)CC(=C)[NH-]  50.3 ± 2.1